Lowest calculated barriers found (gas phase, no zero-point energy; relative to separate molecules; products apart, ions in contact; closed-shell steps only)

product, barrier, reaction energy (eV)

C=P.O=C(Cl)CC1CO1
O=C(CPCl)CC1CO1	1.04 ± 0.03	-1.69 ± 0.03
CPO/C(Cl)=C/C1CO1	1.12 ± 0.03	-0.73 ± 0.03
C=PCl.O=CCC1CO1	1.53 ± 0.03	-0.49 ± 0.03

C=CCCC(=O)Cl
C=CCC=C=O.Cl	1.95 ± 0.02	1.29 ± 0.02
O=C1CCC(Cl)C1	2.01 ± 0.02	-0.57 ± 0.02
C=CCOC(=C)Cl	2.23 ± 0.02	1.29 ± 0.02
ClC1=CCCCO1	2.96 ± 0.02	0.26 ± 0.02
OC1(Cl)CC=CC1	3.05 ± 0.02	-0.03 ± 0.02
CC1CC=C(Cl)O1	3.10 ± 0.02	0.32 ± 0.02
C=CC/C=C(/O)Cl	3.33 ± 0.02	0.85 ± 0.02
C/C=C\CC(=O)Cl	3.35 ± 0.09	-0.02 ± 0.02
OC1(Cl)C=CCC1	3.51 ± 0.02	-0.07 ± 0.02
C=CC=C.O=CCl	3.58 ± 0.02	1.21 ± 0.02

CO.CS(=O)CC(=O)Cl
CS(=O)CC(=O)CO.Cl	2.45 ± 0.03	-0.41 ± 0.03

COCC(=O)Cl.Cl
COCC(O)(Cl)Cl	1.54 ± 0.02	0.02 ± 0.02
COC.O=C(Cl)Cl	3.13 ± 0.02	0.47 ± 0.02

CS(=O)CC(=O)Cl.FB(F)F
CS(=O)CC(=O)F.FB(F)Cl	1.00 ± 0.03	0.53 ± 0.03
C[S+](O)/C=C(/Cl)O[B-](F)(F)F	1.52 ± 0.03	-0.11 ± 0.03

NC(=O)CC(=O)Cl.O
NC(=O)CC(O)(O)Cl	1.51 ± 0.02	-0.48 ± 0.02
N.O=C(O)CC(=O)Cl	2.00 ± 0.02	0.06 ± 0.02
C=C(O)Cl.NC(=O)O	2.49 ± 0.03	0.49 ± 0.02

O=C(Cl)CC1CO1
Cl.O=C=CC1CO1	1.98 ± 0.02	1.21 ± 0.02
O=C(Cl)/C=C/CO	2.35 ± 0.02	-0.53 ± 0.02
O=C(Cl)/C=C\CO	2.35 ± 0.02	-0.47 ± 0.02
C=CCOC(=O)Cl	2.40 ± 0.02	-0.59 ± 0.02
C=C(Cl)OCC=O	2.44 ± 0.02	0.38 ± 0.02
O=CCCC(=O)Cl	2.66 ± 0.09	-1.04 ± 0.02
CC(=O)CC(=O)Cl	2.70 ± 0.09	-1.17 ± 0.02
O=C1CC(Cl)CO1	2.76 ± 0.02	-1.40 ± 0.02
O/C(Cl)=C\C1CO1	3.35 ± 0.02	0.62 ± 0.02
ClCC1CO1.[C-]#[O+]	3.63 ± 0.02	0.48 ± 0.02
O=C(CCl)C1CO1	3.88 ± 0.02	0.44 ± 0.02

C=NC(=O)C(CC)C(=C)O
CCC1C(=O)CCNC1=O	1.55 ± 0.03	-1.55 ± 0.03
C=C(O)/C=C/C.CN=C=O	2.23 ± 0.03	0.33 ± 0.03
C#N.C=C(O)C(C=O)CC	3.50 ± 0.03	0.66 ± 0.03
C=C=O.C=NC(=O)CCC	4.40 ± 0.03	0.78 ± 0.03

COC(Br)(CN)C(C)C
Br.CO/C(=C\N)C(C)C	1.29 ± 0.03	0.88 ± 0.03
Br.COC(CN)=C(C)C	1.37 ± 0.03	1.06 ± 0.03
COC1(C(C)C)C[NH2+]1.[Br-]	1.75 ± 0.03	1.61 ± 0.03
CBr.CC(C)C(=O)CN	2.89 ± 0.03	0.15 ± 0.03
C.CC(C)(Br)C(=O)CN	3.63 ± 0.03	-0.07 ± 0.03
C=N.COC(Br)C(C)C	4.55 ± 0.03	1.02 ± 0.03

C=[O+][O-].CC(=O)CCC(=O)Cl
CC1(CCC(=O)Cl)OCOO1	-0.33 ± 0.03	-2.27 ± 0.03
CC(=O)CCC1(Cl)OCOO1	-0.08 ± 0.03	-1.96 ± 0.03
CC(=O)CC(COO)C(=O)Cl	1.16 ± 0.03	-2.23 ± 0.03

CC(C)(C)CC(=O)Cl.NO
CC(C)(C)CC(=O)NO.Cl	0.21 ± 0.03	-0.39 ± 0.03
CC(C)(C)CC(=O)ON.Cl	0.80 ± 0.03	-0.48 ± 0.03

CC(C)(C)CC(=O)Cl.CN(C)C
CC(C)(C)C.CN(C)CCl.[C-]#[O+]	4.05 ± 0.04	0.20 ± 0.04